Easiest reactions found, calculated (gas phase, electronic energies; relative to separate molecules; machine-learned potential)

CC1CSN1CF
1. CC(CS)/N=C/F; reaction energy -19.0 ± 0.5 kcal/mol   Ea = 43.6 ± 2.1 kcal/mol
2. C=CCSNCF; reaction energy -2.7 ± 0.5 kcal/mol   Ea = 69.6 ± 0.5 kcal/mol

C[C@@H]1[C@H]2[C@H]1[C@]2(C#CF)N=C=O
1. CC1[C@@H]2C(=C=C(F)OC#N)[C@@H]12; reaction energy 17.5 ± 0.8 kcal/mol   Ea = 37.7 ± 0.8 kcal/mol
2. C[C@@H]1C=C(C#CF)[C@H]1OC#N; reaction energy 3.9 ± 0.8 kcal/mol   Ea = 41.3 ± 0.8 kcal/mol
3. C/C=C/C=C(/C#CF)N=C=O; reaction energy -32.5 ± 0.8 kcal/mol   Ea = 49.5 ± 2.1 kcal/mol
4. CC1=CC1/C(C#CF)=N\C=O; reaction energy 16.4 ± 0.8 kcal/mol   Ea = 59.8 ± 0.8 kcal/mol
5. C/C=C\C=C(\C#CF)N=C=O; reaction energy -31.4 ± 0.8 kcal/mol   Ea = 66.6 ± 2.2 kcal/mol

N#CC1=CCC1.[CH2-][S+](C)C
1. C[S+](C)CC1CC[C-]1C#N; reaction energy -16.1 ± 0.7 kcal/mol   Ea = 10.8 ± 0.7 kcal/mol

BNN=C(N)N.CC(=N)C=C=O
1. BNN(C(=N)N)C(C)(N)C=C=O; reaction energy -5.6 ± 0.8 kcal/mol   Ea = 16.1 ± 0.8 kcal/mol

CC1CC(=N)S1.NC=C=C(F)Br
1. C[C@H]1C[C@@](N)(/C(C=N)=C(\F)Br)S1; reaction energy -27.7 ± 0.8 kcal/mol   Ea = 28.1 ± 0.8 kcal/mol

CC1=C=C(N)S1.S=C=C1C=CO1
1. CC1=C=C(N)/C(=C2\C=CO2)SS1; reaction energy -78.8 ± 0.8 kcal/mol   Ea = 7.6 ± 0.9 kcal/mol
2. CC1=C(C2COC2=C=S)C(=N)S1; reaction energy -86.4 ± 0.8 kcal/mol   Ea = 16.2 ± 0.8 kcal/mol